Calculated start, saddle point and product (electronic energies, gas phase; ±0.6 kcal/mol)

C[BH2-][O+]1CC1C1CC1 → CBOCCC1CC1

Start (Å)
C -0.735 0.036 1.585
O -1.170 -0.150 0.215
C -0.241 0.939 0.546
C 1.130 0.897 0.007
C 1.903 2.191 0.031
C 1.407 1.638 -1.269
H -0.084 -0.757 1.925
H -1.533 0.342 2.245
H -0.749 1.891 0.437
H 1.675 -0.018 0.176
H 1.407 3.065 0.431
H 2.957 2.131 0.247
H 0.573 2.132 -1.745
H 2.120 1.195 -1.945
C -1.862 -2.573 -0.267
B -0.682 -1.548 -0.575
H -1.979 -2.789 0.799
H -1.636 -3.526 -0.753
H -2.829 -2.243 -0.650
H -0.578 -1.158 -1.710
H 0.376 -1.817 -0.051

Saddle point (Å), 32.8 kcal/mol above the start
C -0.996 0.117 1.359
O -1.936 -0.048 0.361
C -0.011 0.893 0.580
C 1.363 0.654 0.402
C 2.197 1.979 0.301
C 2.025 1.147 -0.887
H -0.571 -0.819 1.734
H -1.394 0.700 2.196
H -0.448 1.746 0.069
H 1.815 -0.185 0.903
H 1.643 2.900 0.387
H 3.120 1.933 0.858
H 1.342 1.462 -1.659
H 2.845 0.523 -1.208
C -1.908 -2.448 -0.591
B -1.440 -0.933 -0.832
H -1.510 -2.883 0.333
H -1.591 -3.100 -1.411
H -2.998 -2.514 -0.532
H -1.877 -0.425 -1.843
H -0.202 -0.819 -0.843

Product (Å), -62.1 kcal/mol from the start
C -0.830 0.241 0.672
O -2.140 0.337 0.124
C 0.225 0.377 -0.408
C 1.611 0.365 0.178
C 2.174 1.638 0.745
C 2.728 1.069 -0.534
H -0.707 -0.701 1.208
H -0.733 1.053 1.391
H 0.060 1.315 -0.944
H 1.884 -0.545 0.698
H 1.559 2.523 0.670
H 2.787 1.582 1.632
H 2.486 1.579 -1.455
H 3.711 0.626 -0.503
C -2.289 -2.208 -0.351
B -2.825 -0.730 -0.344
H -1.647 -2.467 0.489
H -1.694 -2.356 -1.259
H -3.107 -2.925 -0.398
H -3.897 -0.458 -0.798
H 0.110 -0.434 -1.133

Changing bonds at start, saddle and product (Å; atoms numbered as listed): O2–C3 1.47, 2.15, 2.43; B16–H21 1.21, 1.24, 3.05; C3–H21 2.89, 2.23, 1.09


BrCC1=CCCC1 → Br.C=C1C=CCC1 (loss of hydrogen bromide)

Start (Å)
Br -3.076 -0.837 1.177
C -1.633 -1.447 -0.010
C -0.479 -0.524 0.044
C 0.722 -0.814 0.553
C 1.664 0.354 0.474
C 0.943 1.309 -0.498
C -0.540 0.899 -0.446
H -2.094 -1.482 -0.993
H -1.380 -2.446 0.326
H 0.977 -1.761 1.011
H 2.657 0.076 0.122
H 1.789 0.803 1.462
H 1.325 1.143 -1.505
H 1.100 2.357 -0.252
H -1.037 0.990 -1.413
H -1.108 1.508 0.261

Saddle point (Å), 50.4 kcal/mol above the start
Br -1.312 0.418 2.363
C -1.509 -1.387 0.067
C -0.444 -0.760 -0.508
C 0.795 -1.036 0.087
C 1.364 0.209 0.485
C 0.841 1.275 -0.480
C -0.461 0.654 -1.045
H -2.507 -0.981 0.000
H -1.386 -2.329 0.584
H 1.052 -1.992 0.522
H 2.377 0.263 0.863
H 0.616 0.288 1.415
H 1.570 1.457 -1.268
H 0.652 2.213 0.036
H -0.477 0.665 -2.133
H -1.343 1.173 -0.677

Product (Å), 13.9 kcal/mol from the start
Br -0.915 1.141 2.990
C -1.497 -1.630 -0.450
C -0.489 -0.755 -0.380
C 0.793 -0.974 0.285
C 1.546 0.136 0.264
C 0.854 1.277 -0.431
C -0.463 0.654 -0.946
H -2.426 -1.381 -0.946
H -1.412 -2.613 -0.009
H 1.074 -1.916 0.736
H 2.531 0.224 0.699
H -0.091 0.349 2.142
H 1.466 1.680 -1.238
H 0.669 2.099 0.264
H -0.473 0.615 -2.034
H -1.336 1.220 -0.629

Changing bonds at start, saddle and product (Å; atoms numbered as listed): Br1–C2 1.97, 2.93, 4.46; C5–H12 1.09, 1.20, 2.50; Br1–H12 5.14, 2.15, 1.42


C[Si](C)(C)C1COC1=O → C=C[Si](C)(C)C.O=C=O (retro-[2+2] cycloaddition)

Start (Å)
C -2.158 0.534 -0.719
O -1.931 1.966 -0.898
C -0.640 1.742 -1.302
O 0.161 2.552 -1.644
C -0.697 0.244 -1.089
Si 0.484 -0.359 0.260
C 2.210 -0.211 -0.416
C 0.049 -2.128 0.662
C 0.256 0.735 1.752
H -2.461 0.329 0.305
H -2.905 0.178 -1.422
H -0.555 -0.318 -2.012
H 2.951 -0.478 0.339
H 2.357 -0.867 -1.274
H 2.403 0.812 -0.739
H -0.969 -2.208 1.045
H 0.721 -2.533 1.421
H 0.127 -2.761 -0.222
H 0.938 0.435 2.548
H 0.463 1.778 1.511
H -0.759 0.678 2.151

Saddle point (Å), 41.7 kcal/mol above the start
C -1.911 0.670 -1.015
O -2.255 2.170 0.340
C -1.010 2.136 0.342
O -0.096 2.688 0.858
C -0.529 0.829 -0.851
Si 0.522 -0.422 0.079
C 2.210 0.321 0.308
C -0.300 -0.776 1.717
C 0.626 -1.993 -0.924
H -2.470 -0.031 -0.410
H -2.460 1.140 -1.818
H -0.041 1.395 -1.641
H 2.856 -0.356 0.870
H 2.688 0.512 -0.653
H 2.145 1.264 0.848
H -1.323 -1.135 1.594
H -0.330 0.117 2.343
H 0.251 -1.546 2.257
H 1.064 -1.807 -1.906
H 1.245 -2.737 -0.419
H -0.361 -2.432 -1.077

Product (Å), -12.0 kcal/mol from the start
C -1.837 0.747 -1.029
O -2.427 2.991 1.265
C -1.274 2.920 1.362
O -0.120 2.855 1.472
C -0.538 0.498 -1.239
Si 0.518 -0.588 -0.147
C 2.116 0.297 0.235
C -0.410 -0.959 1.431
C 0.893 -2.180 -1.049
H -2.365 0.329 -0.180
H -2.423 1.371 -1.693
H -0.088 0.951 -2.120
H 2.755 -0.312 0.877
H 2.673 0.512 -0.678
H 1.927 1.243 0.743
H -1.370 -1.436 1.232
H -0.595 -0.051 2.007
H 0.171 -1.636 2.061
H 1.402 -1.988 -1.995
H 1.539 -2.823 -0.449
H -0.022 -2.732 -1.269

Changing bonds at start, saddle and product (Å; atoms numbered as listed): C1–O2 1.46, 2.05, 3.26; C3–C5 1.51, 1.83, 3.63